Computed reactions, easiest found (electronic energies, gas phase)

reaction, barrier, reaction energy (kcal/mol)
C/C=C(/N)C(=O)NC >> CCC(=[NH2+])/C([O-])=N/C  45.7 ± 0.6  +21.0 ± 0.6
C/C=C(/N)C(=O)NC >> C/C=C(N)\C(O)=N/C  49.4 ± 0.6  +15.9 ± 0.6
C/C=C(/N)C(=O)NC >> CN[C@]1(O)C(=N)[C@@H]1C  64.4 ± 0.6  +49.7 ± 0.6
C/C=C(/N)C(=O)NC >> CCC(=N)C(=O)NC  68.6 ± 0.6  -5.3 ± 0.6
CC(=O)NC1C=N1 >> CC(=N)OC1C=N1  32.0 ± 0.5  +17.2 ± 0.5
CC(=O)NC1C=N1 >> CC(=O)/N=C/C=N  33.0 ± 2.1  -14.5 ± 0.5
CC(=O)NC1C=N1 >> [C-]#[N+]CNC(C)=O  40.7 ± 0.5  -16.5 ± 0.5
CC(=O)NC1C=N1 >> [CH]/N=C\NC(C)=O  50.4 ± 0.5  +13.8 ± 0.5
CC(=O)NC1C=N1 >> C=C1N[C@H]2N[C@H]2O1  58.2 ± 0.5  +10.0 ± 0.5
CC(=O)NC1C=N1 >> CC1=N[C@H]2N[C@H]2O1  63.4 ± 0.5  -5.5 ± 0.5
CC(=O)NC1C=N1 >> C=C(O)NC1C=N1  68.1 ± 0.5  +26.1 ± 0.5
C=N/C(F)=C1C=C(/N=C/C)O/1 >> C=NC(F)=C=CC(=O)/N=C/C  30.1 ± 0.8  -17.1 ± 0.8
C=N/C(F)=C1C=C(/N=C/C)O/1 >> C=N[C@]1(F)C2=[O+][C-](/N=C/C)[C@@H]21  46.5 ± 0.8  +45.8 ± 0.8